Calculated reaction energies (gas phase, no zero-point energy; products apart; ±2 kJ/mol)

{
 "reactant": "CC(CO)C1=NCC1",
 "reactions_kj_mol": [
  {
   "product": "C/C=C1/CCN1.C=O",
   "reaction_energy": 114,
   "type": "loss of formaldehyde"
  },
  {
   "product": "C=C.CC(C#N)CO",
   "reaction_energy": 10,
   "type": "retro-[2+2] cycloaddition"
  },
  {
   "product": "C=C(C)C1=NCC1.O",
   "reaction_energy": 40,
   "type": "loss of water"
  },
  {
   "product": "C/C(CO)=C1\\CCN1",
   "reaction_energy": 27,
   "type": "[1,3] hydrogen shift"
  },
  {
   "product": "C=O.CCC1=NCC1",
   "reaction_energy": 93,
   "type": "loss of formaldehyde"
  }
 ]
}